Computed reactions and their energies (gas phase, electronic energies; products apart; ±2 kJ/mol)

C=C1C(=C)C1N(C=O)CO
  C=C1C(=C)C1/N=C/O.C=O   energy change +138 kJ/mol
  C=C1C(=C)C1NC=O.C=O   energy change +85 kJ/mol
  CC1=C2COCN(C=O)C12   energy change -11 kJ/mol
  O=CN(CO)C1C2=C1CC2   energy change +186 kJ/mol


N=C(C=O)CB(O)O
  C=C(C=O)NB(O)O   energy change -80 kJ/mol
  N=C1CB(O)OC1O   energy change +5 kJ/mol
  N[C]CB(O)O.[C-]#[O+]   energy change +155 kJ/mol
  OB(O)/C=C1/NC1O   energy change +135 kJ/mol
  N/C(C=O)=C\B(O)O   energy change -30 kJ/mol